Computed reactions and their energies (electronic energies, gas phase; reactants and products apart; closed-shell steps only; from a machine-learned potential)

Reactions of CN/N=C/C(C)=N
  CC(=N)C#N.CN   energy change -6.6 ± 0.5 kcal/mol
  CNN=C=C(C)N   energy change 23.0 ± 0.5 kcal/mol
  CNNC1N=C1C   energy change 33.9 ± 0.5 kcal/mol
  C/N=N/CC(C)=N   energy change 5.1 ± 0.5 kcal/mol
  CC#N.[C-]#[N+]NC.[H][H]   energy change 55.9 ± 0.5 kcal/mol
  C.CN/N=C/C#N   energy change 9.8 ± 0.5 kcal/mol

---

Reactions of C=P.O=C(Cl)CCCO
  O=C(CCCO)CPCl   energy change -36.6 ± 0.6 kcal/mol
  CPOCCCC(=O)Cl   energy change -36.0 ± 0.6 kcal/mol
  C=PCl.O=CCCCO   energy change -11.4 ± 0.6 kcal/mol
  OCC/C=C(/Cl)OCP   energy change 6.2 ± 0.6 kcal/mol
  C=POC(Cl)CCCO   energy change -19.3 ± 0.6 kcal/mol
  O=C(Cl)CCCCPO   energy change -43.8 ± 0.6 kcal/mol

---

Reactions of C=CC(=C)C.O=C(Cl)CCF
  CC1=CCOC(Cl)(CCF)C1   energy change -19.3 ± 0.8 kcal/mol
  C=CC(C)(Cl)CC(=O)CCF   energy change -15.3 ± 0.8 kcal/mol

---

Reactions of C=C1CC(=O)CC1(O)F
  C=C1CC(=O)CC1=O.F   energy change 7.2 ± 0.6 kcal/mol
  C=C1CC(=O)C=C1O.F   energy change 6.0 ± 0.6 kcal/mol
  C=C1C=C(O)CC1(O)F   energy change 5.2 ± 0.6 kcal/mol
  C=C1CC(O)=CC1(O)F   energy change 9.8 ± 0.6 kcal/mol
  C=CCC(=O)CC(=O)F   energy change 1.2 ± 0.6 kcal/mol
  C=C(CC(C)=O)C(=O)F   energy change -4.9 ± 0.6 kcal/mol
  C=C(C=C=O)C(C)(O)F   energy change 15.3 ± 0.6 kcal/mol
  C=C(C)C(O)(F)C=C=O   energy change 20.7 ± 0.6 kcal/mol

---

Reactions of C=CC=C.O=C(Cl)Cc1ccc(Cl)cc1
  O=C(Cl)CC1=CC=C(Cl)[C@H]2CC=CC[C@@H]12   energy change -12.2 ± 1.1 kcal/mol
  C=CCCO/C(Cl)=C\c1ccc(Cl)cc1   energy change 4.3 ± 1.1 kcal/mol
  C=C=CCC(O)(Cl)Cc1ccc(Cl)cc1   energy change 1.4 ± 1.1 kcal/mol
  C=C=CCC1(CC(=O)Cl)C=CC(Cl)=CC1   energy change 23.1 ± 1.1 kcal/mol

---

Reactions of N.O=C(Cl)COC(F)(F)F
  Cl.NC(=O)COC(F)(F)F   energy change -13.8 ± 0.7 kcal/mol
  NC(O)(Cl)COC(F)(F)F   energy change -8.2 ± 0.7 kcal/mol